Computed activation energies (gas phase, no zero-point energy; machine-learned potential, ±0.7 kcal/mol)

From CCC(=C=N)NC(C)C=O
* CC/C(C=N)=[NH+]/C(C)=C\[O-], activation energy 31.2 kcal/mol  ([1,4] hydrogen shift)
* C=CC=O.CCC(N)=C=N, activation energy 67.5 kcal/mol
* C.C=C(C#N)NC(C)C=O, activation energy 74.9 kcal/mol  (loss of methane)
From CC(=O)/C(=C\C(C)C)N=O
* CC(C)=C/C(N=O)=C(/C)O, activation energy 28.5 kcal/mol  ([1,5] hydrogen shift)
* C/C(O)=C(\N=O)[C@@H]1C[C@H]1C, activation energy 64.8 kcal/mol
From CC1=C=C(Cl)OC(F)(S)C1
* C=C(F)S.CC#CC(=O)Cl, activation energy 30.8 kcal/mol  (retro-[4+2] cycloaddition)
* C/C(=C/C(=O)Cl)CC(F)=S, activation energy 35.8 kcal/mol
* CC(=C=C(O)Cl)CC(F)=S, activation energy 40.8 kcal/mol
* CC1=C=C(Cl)OC(=S)C1.F, activation energy 41.0 kcal/mol  (loss of hydrogen fluoride)
* CC(F)(C#CCl)CC(=O)S, activation energy 44.5 kcal/mol
From CCC(N=N)C(C)(C)O
* CC(C)=O.CC/C=N/N, activation energy 42.9 kcal/mol  (loss of acetone)
* CC(C)=O.CC/C=[NH+]\[NH-], activation energy 45.9 kcal/mol  (loss of acetone)
* C=C.CC(C)(O)/C=N/N, activation energy 58.3 kcal/mol  (loss of ethylene)
* C=C(C)O.CC/C=N\N, activation energy 59.0 kcal/mol
* CC(C)=O.CCCN=N, activation energy 90.9 kcal/mol  (loss of acetone)
* C.CCC(N=N)C(C)=O, activation energy 91.3 kcal/mol  (loss of methane)